Reactions found by calculation (electronic energies, gas phase; reactants and products apart; closed-shell steps only; machine-learned potential)

C[C+](CC[O:2]C)[CH2:1]C#N → C/C(CC[OH+:2]C)=[CH:1]/C#N ([1,5] hydrogen shift): broken C1-H3; formed H3-O2; Ea = 0.15 ± 0.03 eV, reaction energy -1.01 ± 0.03 eV

C[C+](CC[O:2]C)[CH2:1]C#N → C/C(CC[OH+:2]C)=[CH:1]\C#N ([1,5] hydrogen shift): broken C1-H3; formed H3-O2; Ea = 0.16 ± 0.03 eV, reaction energy -0.48 ± 0.03 eV

COCC[C+](CC#[N:2])[CH3:1] → COCCC(CC#[NH+:2])=[CH2:1] ([1,5] hydrogen shift): broken C1-H3; formed N2-H3; Ea = 1.89 ± 0.03 eV, reaction energy -0.54 ± 0.03 eV

COCC[C+](C)[CH2:1]C#[N:2] → COCC/C(C)=[CH:1]\C#[NH+:2] (rearrangement): broken C1-H3; formed N2-H3; Ea = 2.56 ± 0.03 eV, reaction energy -0.70 ± 0.03 eV

* * *

NC[C@@H](SN)[C@H:3](C=[NH:4])[CH2:2][CH3:1] → NCC(SN)/[CH:3]=C/[NH2:4].[CH2:1]=[CH2:2] (loss of ethylene): broken C1-H5, C2-C3; formed N4-H5; Ea = 2.48 ± 0.03 eV, reaction energy +1.14 ± 0.03 eV

CC[C@@H:1](C=N)[C@@H:2](CN)[S:3]N → CC/[C:1](C=N)=[CH:2]\CN.N[SH:3] (fragmentation): broken C1-H4, C2-S3; formed S3-H4; Ea = 2.50 ± 0.03 eV, reaction energy +1.06 ± 0.03 eV

CC[C@@H:1](C=[NH:2])[C@H:3](SN)[CH2:4]N → CC/[CH:1]=C/[NH2:2].NS/[CH:3]=[CH:4]\N (fragmentation): broken C1-C3, C4-H5; formed N2-H5; Ea = 2.55 ± 0.03 eV, reaction energy +0.81 ± 0.03 eV

C[CH2:1][C@H:2]([C@@H](CN)SN)[CH:3]=N → C/[CH:1]=[CH:2]/C(CN)SN.N=[CH2:3] (fragmentation): broken C1-H4, C2-C3; formed C3-H4; Ea = 3.30 ± 0.03 eV, reaction energy +1.17 ± 0.03 eV

* * *

CC(C)([CH3:1])[CH:2]=[C:3]=S → CC1(C)[CH2:1][CH:2]1[CH:3]=S (rearrangement): broken C1-H4; formed C1-C2, C3-H4; Ea = 2.43 ± 0.09 eV, reaction energy +0.15 ± 0.02 eV

CC(C)(C)[CH:1]=C=[S:2] → CC(C)(C)[C:1]#C[SH:2] (rearrangement): broken C1-H3; formed S2-H3; Ea = 2.51 ± 0.02 eV, reaction energy +0.55 ± 0.02 eV

C[C:1](C)([CH3:2])[CH:3]=C=[S:4] → C(#[CH:3])[SH:4].C[C:1](C)=[CH2:2] (fragmentation): broken C1-C3, C2-H5; formed S4-H5; Ea = 2.51 ± 0.02 eV, reaction energy +1.74 ± 0.02 eV

C[C:1](C)(C=[C:3]=S)[CH3:2] → C[C:1](C)=C[C:3](=S)[CH3:2] ([1,3] shift of a group): broken C1-C2; formed C2-C3; Ea = 3.46 ± 0.02 eV, reaction energy -0.24 ± 0.02 eV

* * *

B1/C(=C/[CH2:2][OH:1])[NH:3]1 → B1C(C=[CH2:2])=[N:3]1.[OH2:1] (loss of water): broken O1-C2, N3-H4; formed O1-H4; Ea = 1.34 ± 0.02 eV, reaction energy +0.08 ± 0.02 eV

OC/C=[C:1]1/[BH:2][NH:3]1 → OC/C=[CH:1]\[B:2]=[NH:3] (rearrangement): broken C1-N3, B2-H4; formed C1-H4; Ea = 1.95 ± 0.02 eV, reaction energy -1.50 ± 0.02 eV

B1N/C1=[CH:3]\[CH2:2][OH:1] → B1NC1=[C:3]=[CH2:2].[OH2:1] (loss of water): broken O1-C2, C3-H4; formed O1-H4; Ea = 3.57 ± 0.02 eV, reaction energy +1.09 ± 0.02 eV

* * *

C[c:1]1nc(O)o[cH:2]1.c1ns[cH:4]c1[OH:3] → C[C@:1]1([C@@H:4]2SN=CC2=[O:3])N=C(O)O[CH2:2]1 (addition): broken O3-H5; formed C1-C4, C2-H5; Ea = 1.36 ± 0.04 eV, reaction energy -0.32 ± 0.04 eV

Cc1coc([OH:1])[n:2]1.O[c:3]1cns[cH:4]1 → Cc1coc(=[O:1])[n:2]1[C:3]1(O)C=NS[CH2:4]1 (addition): broken O1-H5; formed N2-C3, H5-C4; Ea = 1.39 ± 0.04 eV, reaction energy -0.48 ± 0.04 eV

C[c:1]1nc(O)o[cH:2]1.c1ns[cH:4]c1[OH:3] → C[C@H:1]1N=C(O)O[C@@H:2]1[C@H:4]1SN=CC1=[O:3] (addition): broken O3-H5; formed C1-H5, C2-C4; Ea = 1.67 ± 0.04 eV, reaction energy -0.33 ± 0.04 eV

Cc1co[c:1]([OH:2])n1.c1nscc1[OH:3] → Cc1co[c:1]([O:3]c2cnsc2)n1.[OH2:2] (exchange): broken C1-O2, O3-H4; formed C1-O3, O2-H4; Ea = 2.83 ± 0.04 eV, reaction energy +0.03 ± 0.04 eV

* * *

F[C:2]1([Cl:3])CCC1=[CH2:1] → F[C:2]1=C([CH2:1][Cl:3])CC1 ([1,3] shift of a group): broken C2-Cl3; formed C1-Cl3; Ea = 2.25 ± 0.02 eV, reaction energy +0.09 ± 0.02 eV

C=C1C[CH2:1][C:2]1(F)[Cl:3] → C=C1C[CH:1]=[C:2]1F.[ClH:3] (loss of hydrogen chloride): broken C1-H4, C2-Cl3; formed Cl3-H4; Ea = 2.40 ± 0.02 eV, reaction energy +0.92 ± 0.02 eV

C=C1C[CH2:1][C:2]1(Cl)[F:3] → C=C1C[CH:1]=[C:2]1Cl.[FH:3] (loss of hydrogen fluoride): broken C1-H4, C2-F3; formed F3-H4; Ea = 2.87 ± 0.02 eV, reaction energy +0.67 ± 0.02 eV

C=C1C[CH2:1][C:2]1(F)[Cl:3] → C=C1C[C@H:1]([Cl:3])[C@@H:2]1F (rearrangement): broken C1-H4, C2-Cl3; formed C1-Cl3, C2-H4; Ea = 3.39 ± 0.02 eV, reaction energy +0.18 ± 0.02 eV

* * *

C[CH:1]([NH2:2])[NH:3]C1(C=O)CCC1 → C/[CH:1]=[N:3]/C1(C=O)CCC1.[NH3:2] (loss of ammonia): broken C1-N2, N3-H4; formed N2-H4; Ea = 2.37 ± 0.03 eV, reaction energy +0.47 ± 0.03 eV

C[CH:1]([NH2:2])[NH:3]C1(C=O)CCC1 → C[CH:1]=[NH:2].O=CC1([NH2:3])CCC1 (fragmentation): broken C1-N3, N2-H4; formed N3-H4; Ea = 2.61 ± 0.03 eV, reaction energy +0.69 ± 0.03 eV

C[CH:1]([NH2:2])[NH:3][C:4]1(C=O)CC[CH2:5]1 → C[CH:1]=[NH:2].O=C[C:4](CC[CH3:5])=[NH:3] (fragmentation): broken C1-N3, N2-H6, C4-C5; formed C5-H6; Ea = 2.73 ± 0.09 eV, reaction energy +0.28 ± 0.03 eV

* * *

NC[C:1]1=C(O)N=C[CH2:2]C1 → NC[CH:1]1C[CH:2]=CN=C1O ([1,5] hydrogen shift): broken C2-H3; formed C1-H3; Ea = 1.77 ± 0.03 eV, reaction energy -0.30 ± 0.03 eV

NCC1=C([OH:1])[N:2]=CCC1 → NCC1=C([O-:1])[NH+:2]=CCC1 ([1,3] hydrogen shift): broken O1-H3; formed N2-H3; Ea = 1.84 ± 0.03 eV, reaction energy +0.92 ± 0.03 eV

NCC1=C(O)N=[CH:1]C[CH2:2]1 → NCC1=[CH:2]C[CH2:1]N=C1O ([1,5] hydrogen shift): broken C2-H3; formed C1-H3; Ea = 1.92 ± 0.03 eV, reaction energy -0.31 ± 0.03 eV

N[CH2:1]C1=C(O)N=[CH:2]CC1 → N/[CH:1]=C1/CC[CH2:2]N=C1O ([1,5] hydrogen shift): broken C1-H3; formed C2-H3; Ea = 2.62 ± 0.03 eV, reaction energy -0.62 ± 0.03 eV

* * *

C[C@@H]([C@H](C)F)[OH:1].OCC(Cl)=[C:3]=[CH2:2] → C[C@@H]([C@H](C)F)[O:1]/[C:3](=C(\Cl)CO)[CH3:2] (addition): broken O1-H4; formed O1-C3, H4-C2; Ea = 2.19 ± 0.04 eV, reaction energy -1.28 ± 0.04 eV

C=[C:2]=[C:3](Cl)CO.C[C@@H]([C@H](C)F)[OH:1] → C=[C:2]([O:1][C@@H](C)[C@H](C)F)[C@@H:3](Cl)CO (addition): broken O1-H4; formed O1-C2, H4-C3; Ea = 2.26 ± 0.04 eV, reaction energy -1.43 ± 0.04 eV

* * *

C[CH:1]1[NH:2][NH:3]C=C=[C:4]1C=O → C[CH:1]=[NH:2].O=C[C:4]#CC=[NH:3] (retro-[4+2] cycloaddition): broken C1-C4, N2-N3; Ea = 1.36 ± 0.03 eV, reaction energy -0.04 ± 0.03 eV

C[CH:1]1[NH:2]NC=C=[C:3]1C=[O:4] → C/[CH:1]=[N:2]/NC=C=[C:3]=C[OH:4] (rearrangement): broken C1-C3, N2-H5; formed O4-H5; Ea = 1.85 ± 0.03 eV, reaction energy +0.38 ± 0.03 eV

C[CH:1]1[NH:2]N[CH:3]=C=[C:4]1C=O → C/[CH:1]=[N:2]/N[CH2:3]C#[C:4]C=O (rearrangement): broken C1-C4, N2-H5; formed C3-H5; Ea = 2.34 ± 0.03 eV, reaction energy -0.03 ± 0.03 eV

CC1C(C=O)=C=[CH:3][NH:2][NH:1]1 → CC(C(=C=[CH2:3])C=O)[N:1]=[NH:2] (rearrangement): broken N1-H4, N2-C3; formed C3-H4; Ea = 2.47 ± 0.03 eV, reaction energy -0.39 ± 0.03 eV

C[CH:1]1NNC=[C:2]=C1C=[O:3] → C[C:1]12NNC=[C:2]1/C2=C/[OH:3] (rearrangement): broken C1-H4; formed C1-C2, O3-H4; Ea = 2.66 ± 0.09 eV, reaction energy +1.42 ± 0.03 eV

* * *

CC/[C:3](C[CH:2]=[CH2:1])=C(\C)[CH2:4]CC → CC[C@@:3]1(/C(C)=[CH:4]/CC)C[C@@H:2]1[CH3:1] (rearrangement): broken C4-H5; formed C1-H5, C2-C3; Ea = 1.95 ± 0.02 eV, reaction energy +0.18 ± 0.02 eV

C=CC/C(=C(\CCC)[CH3:3])[CH2:1][CH3:2] → C=CCC(C(CCC)=[CH2:3])=[CH2:1].[CH4:2] (loss of methane): broken C1-C2, C3-H4; formed C2-H4; Ea = 3.52 ± 0.09 eV, reaction energy +0.80 ± 0.02 eV

* * *

CC[CH2:1]C#[C:2]S.C[C@]12C[C@H]1[C:3]2=[S:4] → CC[CH:1]=C=[C:2](S)[S:4][C@H:3]1[C@@H]2C[C@@]21C (addition): broken C1-H5; formed C2-S4, H5-C3; Ea = 1.23 ± 0.04 eV, reaction energy -0.74 ± 0.04 eV